Calculated relative energies of isomers, kcal/mol (gas phase, electronic energies; best shapes found; ±0.4 kcal/mol)

| isomer | energy |
|---|---|
| CCC(C=O)C1(C)CC1 | 0.0 |
| C=C/C(C)=C(\C)COC | 12.7 |
| C=CC(C)C(=C)COC | 16.4 |
| C=C(COC)C1(C)CC1 | 21.3 |